[3,3] sigmatropic shift, calculated (electronic energies, gas phase; closed-shell steps only; from a machine-learned potential)

barrier, reaction energy in eV
CCOC(=O)C(C)N=C=S>>C/C=C(/OCC)OSC#N  2.70 ± 0.03  2.19 ± 0.03
CC(=O)C(=N)C1N=C[SiH2]1>>CC(=C=N)OC1N=C[SiH2]1  2.80 ± 0.03  1.81 ± 0.03
C=C=C(C=O)CC(=C)N>>C=C=C=COCC(=C)N  2.84 ± 0.03  1.31 ± 0.03
NCC1C=C=C(Br)C(F)=NO1>>NC/C=C\C1=C(Br)C1(F)N=O  1.53 ± 0.03  0.67 ± 0.03
COC(=C=O)C(=O)C#CN>>COC#COC(N)=C=C=O  2.11 ± 0.03  1.23 ± 0.03
C=C1CC=C(CCC)C(=O)O1>>CCCC(=C=O)C1CC(=O)C1  2.64 ± 0.02  1.12 ± 0.02
CC(=C=C(C)CC=N)CN>>C=CNC(C)(C#CC)CN  1.68 ± 0.03  0.27 ± 0.03
C=C(F)C(N)SC=S>>N/C=C(\F)CSC=S  0.88 ± 0.02  -0.19 ± 0.02
Cc1c(F)soc1=O>>CC1(C(F)=S)OC1=O  2.46 ± 0.09  0.91 ± 0.02
C=C/P(=[NH+]/C(=C)C)=C(/[O-])F>>CC(=N)CC/C=P\C(=O)F  1.40 ± 0.03  0.23 ± 0.03
C#C[C@@H](CC)[C@](C)(F)N=N>>CCC=C=CN/N=C(/C)F  1.59 ± 0.03  -0.25 ± 0.03
C=COC(=C=N)CN>>NCC#CNCC=O  1.84 ± 0.02  -0.09 ± 0.02